Calculated barriers (gas phase, no zero-point energy; ±0.4 kcal/mol)

reactant: CS/C=N/[SiH2]Cl
product: C=[S+][CH-]N[SiH2]Cl
barrier: 42.5 kcal/mol

reactant: CS/C=N/[SiH2]Cl
product: CN(C=S)[SiH2]Cl
barrier: 60.0 kcal/mol

reactant: CS/C=N/[SiH2]Cl
product: CSC#N.[SiH3]Cl
barrier: 71.3 kcal/mol

reactant: CS/C=N/[SiH2]Cl
product: CSC1=N[SiH2]1.Cl
barrier: 84.3 kcal/mol

reactant: CS/C=N/[SiH2]Cl
product: CSC1=N[SiH]1Cl.[H][H]
barrier: 85.1 kcal/mol